Lowest calculated barriers found (gas phase, electronic energies; reactants and products apart; closed-shell steps only)

Reactions of C/C(N)=C(\N=O)C(C)C
- CC(C)C1=NOCC1N: reaction energy -12.2 ± 0.6 kcal/mol; activation energy 64.0 ± 0.6 kcal/mol
- C.C/C=C(\N=O)C(C)=N: reaction energy 25.3 ± 0.6 kcal/mol; activation energy 70.8 ± 0.6 kcal/mol
- C.C/C=C(/N=O)C(C)=N: reaction energy 26.4 ± 0.6 kcal/mol; activation energy 72.2 ± 0.6 kcal/mol
- CC(C)C1=NOCC1=N.[H][H]: reaction energy 15.3 ± 0.6 kcal/mol; activation energy 74.5 ± 0.6 kcal/mol
- CC(=N)C#[N+][O-].CCC: reaction energy 24.0 ± 0.6 kcal/mol; activation energy 79.3 ± 0.6 kcal/mol

Reactions of CSC1[CH-][N+]#CO1
- CS/C=C\N=C=O: reaction energy -57.1 ± 0.5 kcal/mol; activation energy 19.7 ± 0.5 kcal/mol
- [C-]#[N+]C(C=O)SC: reaction energy -28.2 ± 0.5 kcal/mol; activation energy 23.2 ± 0.5 kcal/mol
- CSC1C=N1.[C-]#[O+]: reaction energy -11.9 ± 0.5 kcal/mol; activation energy 29.8 ± 2.1 kcal/mol

Reactions of CC/C=N/C(S)C(C)(C)CC
- C=C(C)CC.CCC/N=C\S: reaction energy 22.6 ± 0.8 kcal/mol; activation energy 60.1 ± 0.8 kcal/mol
- CCC/N=C(\S)C(C)(C)CC: reaction energy -3.9 ± 0.8 kcal/mol; activation energy 62.7 ± 2.2 kcal/mol
- CC/C=N/C=S.CCC(C)C: reaction energy 17.6 ± 0.8 kcal/mol; activation energy 73.0 ± 0.8 kcal/mol

Reactions of CC1=C(O)C2CN2N1C=N
- C[C-]1C(O)=CCN=[N+]1C=N: reaction energy -2.1 ± 0.7 kcal/mol; activation energy 9.5 ± 0.7 kcal/mol
- Cc1nn(C=N)c(C)c1O: reaction energy -49.3 ± 0.7 kcal/mol; activation energy 44.7 ± 2.1 kcal/mol
- C=C=C(O)C1CN1/N=C/N: reaction energy 22.4 ± 0.7 kcal/mol; activation energy 50.2 ± 0.7 kcal/mol
- CC(/N=C/N)=C(\O)C1C=N1: reaction energy -7.1 ± 0.7 kcal/mol; activation energy 69.3 ± 0.7 kcal/mol

Reactions of CC#CC1=NCCO1
- C=C=C=C1NCCO1: reaction energy 20.5 ± 0.6 kcal/mol; activation energy 58.9 ± 0.6 kcal/mol
- C=C=C=C=NCCO: reaction energy 35.2 ± 0.6 kcal/mol; activation energy 77.2 ± 0.6 kcal/mol
- CC=C=C1N=CCO1: reaction energy 8.4 ± 0.6 kcal/mol; activation energy 92.1 ± 0.6 kcal/mol

Reactions of C=CC(=O)OC.C=CC(C)CC
- CC/C(C)=C/CCCC(=O)OC: reaction energy -27.3 ± 0.5 kcal/mol; activation energy 28.8 ± 0.5 kcal/mol
- CC[C@H](C)[C@@H]1CCC=C(OC)O1: reaction energy -12.4 ± 0.5 kcal/mol; activation energy 33.6 ± 0.5 kcal/mol

Reactions of CC/C(N)=C(/N)CBr
- Br.C=C(N)/C(N)=C\C: reaction energy 20.1 ± 0.6 kcal/mol; activation energy 25.9 ± 0.6 kcal/mol
- CC/C(N)=C(/[NH3+])[CH-]Br: reaction energy 56.7 ± 0.6 kcal/mol; activation energy 71.4 ± 0.6 kcal/mol
- NC(CBr)C1(N)CC1: reaction energy 15.2 ± 0.6 kcal/mol; activation energy 83.0 ± 0.6 kcal/mol
- C.C=C(N)/C(N)=C\Br: reaction energy 23.8 ± 0.6 kcal/mol; activation energy 84.7 ± 2.1 kcal/mol

Reactions of C=N[C@H](C)[C@@H](O)Cl
- C=NC(C)C=O.Cl: reaction energy 13.8 ± 0.5 kcal/mol; activation energy 25.0 ± 0.5 kcal/mol
- C/C=N/C.O=CCl: reaction energy 11.2 ± 0.5 kcal/mol; activation energy 49.3 ± 0.5 kcal/mol
- C=N[C@@H](O)[C@H](C)Cl: reaction energy -1.4 ± 0.5 kcal/mol; activation energy 67.6 ± 0.5 kcal/mol

Reactions of C[C@H](Cl)[C@@](C)(N)CCCS
- C=CC(C)(N)CCCS.Cl: reaction energy 21.4 ± 0.7 kcal/mol; activation energy 54.4 ± 0.7 kcal/mol
- CC(C)C(N)(Cl)CCCS: reaction energy -2.4 ± 0.7 kcal/mol; activation energy 56.0 ± 0.7 kcal/mol
- C[C-](Cl)C(C)([NH3+])CCCS: reaction energy 63.3 ± 0.7 kcal/mol; activation energy 68.6 ± 0.7 kcal/mol
- C/C(=C\CCS)C(C)Cl.N: reaction energy 13.7 ± 0.7 kcal/mol; activation energy 74.6 ± 0.7 kcal/mol
- C=S.CC[C@](C)(N)[C@H](C)Cl: reaction energy 28.5 ± 0.7 kcal/mol; activation energy 89.5 ± 0.7 kcal/mol
- CC(=N)CCCS.CCCl: reaction energy 16.0 ± 0.7 kcal/mol; activation energy 98.4 ± 0.7 kcal/mol

Reactions of N/C=C(\[SiH3])OCO
- N/C=C1/OCO[SiH2]1.[H][H]: reaction energy -8.0 ± 0.5 kcal/mol; activation energy 40.0 ± 0.5 kcal/mol
- C=O.NCC(=O)[SiH3]: reaction energy 11.9 ± 0.5 kcal/mol; activation energy 40.8 ± 0.5 kcal/mol
- C=O.N/C=C(/O)[SiH3]: reaction energy 16.6 ± 0.5 kcal/mol; activation energy 47.4 ± 0.5 kcal/mol
- N/C=C/OCO[SiH3]: reaction energy -19.0 ± 0.5 kcal/mol; activation energy 48.7 ± 0.5 kcal/mol
- N=CC([SiH3])OCO: reaction energy 1.3 ± 0.5 kcal/mol; activation energy 61.2 ± 0.5 kcal/mol

Reactions of CNC(=S)C(C)CN
- C/N=C(/S)C(C)CN: reaction energy 18.9 ± 0.6 kcal/mol; activation energy 42.7 ± 0.6 kcal/mol
- CN/C(S)=C(/C)CN: reaction energy 23.4 ± 0.6 kcal/mol; activation energy 63.0 ± 0.6 kcal/mol
- C=C(C)C(=S)NC.N: reaction energy 15.6 ± 0.6 kcal/mol; activation energy 67.9 ± 0.6 kcal/mol
- C/N=C1\SC1(C)CN.[H][H]: reaction energy 51.8 ± 0.6 kcal/mol; activation energy 88.0 ± 0.6 kcal/mol
- CCCN.CN=C=S: reaction energy 21.2 ± 0.6 kcal/mol; activation energy 89.1 ± 0.6 kcal/mol
- C=N.CCC(=S)NC: reaction energy 26.0 ± 0.6 kcal/mol; activation energy 103.4 ± 0.6 kcal/mol

Reactions of C=CC1(N=O)CCNO1
- C=C/C(CCN=O)=N/O: reaction energy -5.9 ± 0.6 kcal/mol; activation energy 25.7 ± 0.6 kcal/mol
- C#C.O/N=C1\CCNO1: reaction energy 22.2 ± 0.6 kcal/mol; activation energy 59.2 ± 0.7 kcal/mol